Computed barriers and reaction energies (gas phase, electronic energies; reactants and products apart; closed-shell steps only; from a machine-learned potential)

CC([NH2:1])/[CH:2]=C(\F)N(C)N>>CC([NH3+:1])/[C-:2]=C(\F)N(C)N
broken C2–H3; formed N1–H3
activation energy 66.5 ± 0.6 kcal/mol, reaction energy +62.3 ± 0.6 kcal/mol

CC(N)/[CH:1]=C(\F)N(C)[NH2:2]>>CC(N)[CH2:1]/C(F)=[N+](\C)[NH-:2]
broken N2–H3; formed C1–H3
activation energy 73.3 ± 0.6 kcal/mol, reaction energy +13.9 ± 0.6 kcal/mol

CC(N)/C=C(\F)[N:1]([CH3:2])[NH2:3]>>CC(N)/C=C(\F)[N:1]=[CH2:2].[NH3:3]
broken N1–N3, C2–H4; formed N3–H4
activation energy 75.3 ± 0.7 kcal/mol, reaction energy -11.2 ± 0.6 kcal/mol

CN(N)/C(F)=C/[CH:2]([CH3:1])[NH2:3]>>CN(N)/C(F)=C/[CH:2]=[CH2:1].[NH3:3]
broken C1–H4, C2–N3; formed N3–H4
activation energy 75.4 ± 0.6 kcal/mol, reaction energy +11.1 ± 0.6 kcal/mol

CC([NH2:1])/[CH:2]=[C:3](\F)N(C)N>>C[C@@H]1[NH:1][C@@H:2]1[C@H:3](F)N(C)N
broken N1–H4; formed N1–C2, C3–H4
activation energy 88.8 ± 0.7 kcal/mol, reaction energy +6.9 ± 0.6 kcal/mol

C=[C:1]([Cl:2])[B:3](C(C)(C)O)[CH2:4]CO>>C=[C:1]([B:3](C(C)(C)O)[Cl:2])[CH2:4]CO
broken C1–Cl2, B3–C4; formed C1–C4, Cl2–B3
activation energy 33.4 ± 0.8 kcal/mol, reaction energy -28.8 ± 0.8 kcal/mol

CC(C)(O)B(CCO)[C:2](=[CH2:1])[Cl:3]>>CC(C)(O)B(CCO)[C:2]#[CH:1].[ClH:3]
broken C1–H4, C2–Cl3; formed Cl3–H4
activation energy 65.8 ± 0.8 kcal/mol, reaction energy +26.2 ± 0.8 kcal/mol

C=C(Cl)B(CCO)[C:1](C)([CH3:2])[OH:3]>>C=C(Cl)B(CCO)[C:1](C)=[CH2:2].[OH2:3]
broken C1–O3, C2–H4; formed O3–H4
activation energy 68.2 ± 0.8 kcal/mol, reaction energy +11.6 ± 0.8 kcal/mol

CC([B:3](CCO)[C:2](Cl)=[CH2:1])([CH3:4])[OH:5]>>CC12[B-:3](CCO)([CH:2](Cl)[CH2:1][CH2:4]1)[OH+:5]2
broken C4–H6; formed C1–C4, C2–H6, B3–O5
activation energy 84.4 ± 0.8 kcal/mol, reaction energy -18.1 ± 0.8 kcal/mol

C=C(Cl)B(CCO)[C:1](C)([CH3:2])[OH:3]>>C=C(Cl)B(CCO)[C:1](C)=[O:3].[CH4:2]
broken C1–C2, O3–H4; formed C2–H4
activation energy 90.1 ± 0.8 kcal/mol, reaction energy +11.1 ± 0.8 kcal/mol

C=C(Cl)B(C(C)(C)O)[CH2:1][CH2:2][OH:3]>>C=C(Cl)B(C(C)(C)O)[CH3:1].[CH2:2]=[O:3]
broken C1–C2, O3–H4; formed C1–H4
activation energy 92.0 ± 0.8 kcal/mol, reaction energy +18.8 ± 0.8 kcal/mol

N=C1C[O:1][CH2:2][CH2:3][SiH2:4]1>>N=C1C[O:1][SiH2:4]1.[CH2:2]=[CH2:3]
broken O1–C2, C3–Si4; formed O1–Si4
activation energy 50.3 ± 0.5 kcal/mol, reaction energy +14.6 ± 0.5 kcal/mol

C1[SiH2]C(=[NH:1])[CH2:2][O:3][CH2:4]1>>C([SiH2]C([NH2:1])=[CH2:2])[CH:4]=[O:3]
broken C2–O3, C4–H5; formed N1–H5
activation energy 56.6 ± 0.5 kcal/mol, reaction energy -5.5 ± 0.5 kcal/mol

C1C[SiH2:3][C:2](=[NH:1])CO1>>C1C[SiH2:3][NH:1][C:2]CO1
broken C2–Si3; formed N1–Si3
activation energy 57.8 ± 0.5 kcal/mol, reaction energy +19.9 ± 0.5 kcal/mol

C1C[SiH2:2]C(=[NH:1])CO1>>C1C[SiH:2]=C([NH2:1])CO1
broken Si2–H3; formed N1–H3
activation energy 58.3 ± 0.5 kcal/mol, reaction energy +20.6 ± 0.5 kcal/mol

N=C1C[O:1][CH2:2][CH2:3][SiH2]1>>N=C(C[OH:1])[SiH2][CH:3]=[CH2:2]
broken O1–C2, C3–H4; formed O1–H4
activation energy 71.2 ± 0.5 kcal/mol, reaction energy +6.8 ± 0.5 kcal/mol

C1C[SiH2:3][C:2](=[NH:1])CO1>>C(C[SiH3:3])OC[C:2]#[N:1]
broken N1–H4, C2–Si3; formed Si3–H4
activation energy 74.7 ± 0.5 kcal/mol, reaction energy +5.0 ± 0.5 kcal/mol

C[C@@H]1[Si@H]([OH:1])[C@]1(C)C[CH:2]=[S:3]>>C[C@@H]1[Si@H]2[C@]1(C)C[C@H:2]([SH:3])[O:1]2
broken O1–H4; formed O1–C2, S3–H4
activation energy 40.7 ± 0.6 kcal/mol, reaction energy +0.5 ± 0.6 kcal/mol

C[C@@H]1[Si@H:1]([OH:2])[C@:3]1(C)CC=S>>C[C@H]([SiH:1]=[O:2])[C@@H:3](C)CC=S
broken Si1–C3, O2–H4; formed C3–H4
activation energy 55.3 ± 0.6 kcal/mol, reaction energy +1.2 ± 0.6 kcal/mol

C[C@@H]1[Si@H](O)[C@]1(C)[CH2:1]C=[S:2]>>C[C@@H]1[Si@H](O)[C@]1(C)/[CH:1]=C/[SH:2]
broken C1–H3; formed S2–H3
activation energy 59.9 ± 0.6 kcal/mol, reaction energy +1.3 ± 0.7 kcal/mol

C[C@@H]1[Si@H]([OH:1])[C@]1(C)C[CH:2]=[S:3]>>C[C@@H]1[Si@H]2[C@]1(C)C[CH2:2][S:3][O:1]2
broken O1–H4; formed O1–S3, C2–H4
activation energy 67.3 ± 0.6 kcal/mol, reaction energy +5.6 ± 0.6 kcal/mol

NC1=C(Cl)[O:1][O:2][CH:3](S)[N:4]1F>>N/C(C(Cl)=[O:1])=[N:4]\F.S[CH:3]=[O:2]
broken O1–O2, C3–N4
activation energy 4.5 ± 0.7 kcal/mol, reaction energy -76.3 ± 0.7 kcal/mol

NC1=C(Cl)[O:1][O:2]C(S)N1F>>N/C(C(Cl)=[O:1])=[N+](\F)C(S)[O-:2]
broken O1–O2
activation energy 8.6 ± 0.7 kcal/mol, reaction energy -12.0 ± 2.1 kcal/mol

ClC1=C=[N:1][CH:2](Cl)[NH:3][O:4]1>>ClC(C#[N:1])=[O:4].Cl[CH:2]=[NH:3]
broken N1–C2, N3–O4
activation energy 6.0 ± 0.6 kcal/mol, reaction energy -75.7 ± 0.6 kcal/mol

ClC1N=C=[C:1](Cl)[O:2]N1>>ClC([N-]C#[C:1]Cl)[NH+]=[O:2]
broken C1–O2
activation energy 22.2 ± 0.6 kcal/mol, reaction energy +21.7 ± 0.6 kcal/mol

C[C:1]1=[N:2]CC1.C[CH:3]1[SiH2]C1=[NH:4]>>C[C:1]1([NH:4]C2=[C:3](C)[SiH2]2)CC[NH:2]1
broken C3–H5; formed C1–N4, N2–H5
activation energy 21.5 ± 0.7 kcal/mol, reaction energy -27.2 ± 0.7 kcal/mol

C1C[N:2]=C1[CH3:1].CC1[SiH2][C:3]1=[NH:4]>>C[C@H]1[SiH2][C@:3]1([N:2]1CCC1=[CH2:1])[NH2:4]
broken C1–H5; formed N2–C3, H5–N4
activation energy 26.6 ± 0.7 kcal/mol, reaction energy -22.9 ± 0.7 kcal/mol

CC1=[N:1]C[CH2:2]1.CC1[SiH2][C:3]1=[NH:4]>>CC1=[CH:2]C[N:1]1[C@:3]1([NH2:4])[SiH2][C@@H]1C
broken C2–H5; formed N1–C3, H5–N4
activation energy 32.3 ± 0.7 kcal/mol, reaction energy -17.7 ± 0.7 kcal/mol

CC(/C=[CH:2]/N)=[CH2:1].C[CH2:3]C12CN1O2>>CC(=C[C@H:2](N)[C@H:3](C)[C@@]12CN1O2)[CH3:1]
broken C3–H4; formed C1–H4, C2–C3
activation energy 49.8 ± 0.9 kcal/mol, reaction energy -17.0 ± 0.8 kcal/mol